Calculated reaction path (gas phase, no zero-point energy; ±0.8 kcal/mol)

COC(=O)OC[Si](C)(C)C.[Br-] → CBr.C[Si](C)(C)COC(=O)[O-] (substitution at carbon)

25
reactant, positions in Å
C -0.58 0.73 0.11
O -0.33 -0.66 -0.13
C -1.45 -1.42 -0.23
O -2.56 -0.98 -0.12
O -1.08 -2.66 -0.44
C -2.17 -3.61 -0.57
Si 1.10 1.58 0.22
C 0.77 3.40 0.54
C 2.01 1.37 -1.39
C 2.08 0.84 1.62
H -1.19 1.14 -0.70
H -1.15 0.85 1.03
H -2.81 -3.35 -1.41
H -2.76 -3.63 0.34
H -1.72 -4.58 -0.74
H 1.71 3.96 0.62
H 0.18 3.84 -0.26
H 0.23 3.54 1.48
H 1.46 1.81 -2.22
H 2.99 1.84 -1.35
H 2.16 0.31 -1.61
H 2.23 -0.22 1.46
H 3.06 1.32 1.71
H 1.56 0.97 2.57
Br -3.84 -6.54 -0.99

25
transition state, 21 kcal/mol above the reactant
C -0.57 0.68 0.09
O -0.20 -0.67 -0.15
C -1.27 -1.57 -0.25
O -2.41 -1.13 -0.15
O -0.86 -2.74 -0.45
C -2.34 -4.06 -0.60
Si 1.05 1.63 0.21
C 0.68 3.44 0.54
C 1.99 1.46 -1.39
C 2.06 0.92 1.62
H -1.20 1.06 -0.73
H -1.17 0.77 1.00
H -2.75 -3.53 -1.44
H -2.68 -3.82 0.38
H -1.58 -4.80 -0.75
H 1.61 4.01 0.62
H 0.08 3.87 -0.26
H 0.13 3.57 1.48
H 1.44 1.91 -2.22
H 2.97 1.93 -1.33
H 2.13 0.40 -1.62
H 2.21 -0.14 1.46
H 3.04 1.40 1.69
H 1.55 1.05 2.57
Br -4.00 -5.77 -0.81

25
product, 10 kcal/mol relative to the reactant
C -0.28 0.50 0.06
O 0.11 -0.85 -0.18
C -0.97 -1.78 -0.31
O -2.11 -1.30 -0.20
O -0.58 -2.93 -0.52
C -3.68 -3.65 -0.52
Si 1.31 1.47 0.19
C 0.92 3.28 0.52
C 2.28 1.34 -1.40
C 2.35 0.82 1.60
H -0.92 0.88 -0.74
H -0.88 0.58 0.97
H -3.97 -2.96 -1.30
H -3.90 -3.25 0.45
H -2.63 -3.92 -0.61
H 1.83 3.87 0.60
H 0.32 3.70 -0.29
H 0.36 3.40 1.45
H 1.73 1.77 -2.23
H 3.25 1.85 -1.32
H 2.46 0.29 -1.63
H 2.54 -0.25 1.45
H 3.31 1.33 1.66
H 1.84 0.93 2.56
Br -4.77 -5.27 -0.75

Bond lengths, start to saddle to product (Å; atoms in order): O5-C6 1.46, 1.99, 3.18; C6-Br25 3.39, 2.39, 1.97